Computed reactions and their energies (gas phase, no zero-point energy; relative to separate molecules; products apart, ions in contact; closed-shell steps only)

Start: CSC(CN)(CCl)C(C)(C)Br

| product | reaction energy (kcal/mol) |
|---|---|
| Br.C=C(C)C(CN)(CCl)SC | 18.4 ± 0.8 |

Start: COC#CC(N)O

| product | reaction energy (kcal/mol) |
|---|---|
| COC#CC=O.N | 7.6 ± 0.5 |
| COC1=[C-]C(O)[NH2+]1 | 36.6 ± 0.5 |
| COC(O)=C=CN | -14.7 ± 0.5 |
| COC#CC=N.O | 9.3 ± 0.5 |
| C#COC.NC=O | -0.8 ± 0.5 |

Start: COC[SH+]C

| product | reaction energy (kcal/mol) |
|---|---|
| C[OH+]CSC | 4.3 ± 0.3 |
| C=[O+]CSC.[H][H] | 36.4 ± 0.3 |
| C[O+](C)CS | 9.9 ± 0.3 |
| CO/C=[S+]\C.[H][H] | 15.9 ± 0.3 |

Start: C=C1C[C@]12S[C@H]2C

| product | reaction energy (kcal/mol) |
|---|---|
| C=C1CC(C)C1=S | -23.4 ± 0.5 |
| C=C1C[C-]1/[S+]=C\C | 35.5 ± 0.5 |
| C=CC1(S)CC1=C | -1.0 ± 0.5 |
| CC1SCC2=C1C2 | 13.1 ± 0.5 |
| C=C1C=C1C(C)S | 13.4 ± 0.5 |

Start: C=[O+][O-].OOCBr

| product | reaction energy (kcal/mol) |
|---|---|
| C=O.[O-][Br+]COO | -14.7 ± 0.5 |
| OOCOOCBr | -51.8 ± 0.5 |
| OOCC(Br)OO | -52.1 ± 0.5 |

Start: C=C1C=C(CC)C(C)(Cl)C1

| product | reaction energy (kcal/mol) |
|---|---|
| CCC1=C(C)CC(CCl)=C1 | 1.9 ± 0.7 |
| CC[C@]12C=C(C)C[C@@]1(Cl)C2 | 12.0 ± 0.7 |
| C=C1C=C(C)C(Cl)(CC)C1 | -0.2 ± 0.7 |

Start: F.N#CCOO

| product | reaction energy (kcal/mol) |
|---|---|
| N=C(F)COO | -3.7 ± 0.4 |

Start: N=C(O)O

| product | reaction energy (kcal/mol) |
|---|---|
| NC(=O)O | -18.6 ± 0.3 |
| N=C=O.O | 2.7 ± 0.3 |
| N#CO.O | 27.3 ± 0.3 |
| O/C=N\O | 41.2 ± 0.3 |

Start: NC1(N)CC1Cl

| product | reaction energy (kcal/mol) |
|---|---|
| C=CC(=N)N.Cl | -6.4 ± 0.4 |
| N.N=C1CC1Cl | 27.9 ± 0.4 |

Start: C=C(Cl)C(C)(C)/C=N\S

| product | reaction energy (kcal/mol) |
|---|---|
| CC1(C)C=NSC1(C)Cl | -24.9 ± 0.6 |

Start: CSC1=CC(CF)CN1

| product | reaction energy (kcal/mol) |
|---|---|
| C[C@H]1C(=S)NC[C@H]1CF | -20.8 ± 0.6 |
| CSC(=N)[C@H]1C[C@@H]1CF | 8.2 ± 0.6 |
| CF.CSC1=NCC=C1 | 11.3 ± 0.6 |

Start: C#CCCOO.CC(=O)O

| product | reaction energy (kcal/mol) |
|---|---|
| C=C(CCOO)OC(C)=O | -26.3 ± 0.4 |